Easiest reactions found, calculated (gas phase, electronic energies; products apart; from a machine-learned potential)

reaction, barrier, reaction energy (kcal/mol)
CC(CF)=C(C=O)C=O -> C=C(CF)/C(C=O)=C\O | 26 ± 1 | +2 ± 1
CC(CF)=C(C=O)C=O -> CC(=C\F)/C(C=O)=C\O | 27 ± 1 | 0 ± 1
CC(CF)=C(C=O)C=O -> C[C@H]1C(C=O)=CO[C@H]1F | 52 ± 1 | -12 ± 1
CC(CF)=C(C=O)C=O -> O=CC1=COCC1CF | 56 ± 1 | -5 ± 1
CC(CF)=C(C=O)C=O -> C[C@H]1C(C=O)=CO[C@@H]1F | 58 ± 1 | -13 ± 1
CC(CF)=C(C=O)C=O -> C=C(C)C(F)(C=O)C=O | 71 ± 1 | +6 ± 1
CC(CF)=C(C=O)C=O -> C=C(C)C(=C=O)C=O.F | 82 ± 2 | +5 ± 1